Computed reactions, easiest found (gas phase, no zero-point energy; closed-shell steps only; machine-learned potential)

Reactions of Cc1[nH+][c-]c(CCl)o1

| product | barrier (kcal/mol) | reaction energy (kcal/mol) |
|---|---|---|
| CC(=O)NC#CCCl | 9 ± 1 | -13 ± 1 |
| C=C1[C]NC(C)(Cl)O1 | 39 ± 1 | +1 ± 1 |
| Cc1ncc(CCl)o1 | 44 ± 1 | -46 ± 1 |

Reactions of C=C1CC(CC)=CN1C

| product | barrier (kcal/mol) | reaction energy (kcal/mol) |
|---|---|---|
| CCC1=CN(C)[C@@H]2C[C@H]12 | 68 ± 1 | +14 ± 1 |
| C=C1[CH-]C(CC)=C[NH+]1C | 73 ± 1 | +44 ± 1 |
| C=C1CC1(/C=N/C)CC | 83 ± 2 | +30 ± 1 |